Calculated reaction energies (electronic energies, gas phase; relative to separate molecules; closed-shell steps only; ±0.05 eV)

**CP1COC1=S.O=C/C(Cl)=C/C1=NOO1**
  CP1COC(=S)C(C2=NOO2)/C(Cl)=C\O1   ΔE = -1.01 eV
  CP1C(=S)O[C@@H]1[C@H](C1=NOO1)/C(Cl)=C\O   ΔE = -0.70 eV  (addition)